Computed activation energies (gas phase, electronic energies; closed-shell steps only; from a machine-learned potential)

reaction, barrier (eV)
CN1CC[C@H]2CO[C@@]2(C)C1>>C=C[C@H]1CO[C@@]1(C)CNC,3.01 ± 0.03
CN1CC[C@H]2CO[C@@]2(C)C1>>CN1CC[C-]2C[OH+]C2(C)C1,4.04 ± 0.03
CN1CC[C@H]2CO[C@@]2(C)C1>>C=C1CCN(C)CC1(C)O,4.43 ± 0.03
CN1[SiH2]C1(C)C#CBr>>C=N[SiH2]C(C)=C=CBr,1.10 ± 0.03
CN1[SiH2]C1(C)C#CBr>>CC1=C=C(Br)[SiH2]N1C,1.25 ± 0.02
CN1[SiH2]C1(C)C#CBr>>C=C(C#CBr)[SiH2]NC,2.10 ± 0.09
CN1[SiH2]C1(C)C#CBr>>CC1=C=C(Br)N(C)[SiH2]1,2.29 ± 0.03
CC(CN)/C(=N/O)N(C)C>>CC(CN)C(N[O-])=[N+](C)C,2.39 ± 0.03
CC(CN)/C(=N/O)N(C)C>>C=C(C)/C(=N/O)N(C)C.N,2.81 ± 0.03
CC(CN)/C(=N/O)N(C)C>>C=NC.CC(/C=N/O)CN,3.56 ± 0.03
CC(CN)/C(=N/O)N(C)C>>CCC=N.CN(C)/C=N\O,4.15 ± 0.03